[R]C=CC(=O)OC with hydrogen fluoride (addition): calculated barriers against R (gas phase, electronic energies; relative to separate molecules; lowest routes found)

R = 4-cyanophenyl: COC(=O)/C=C/c1ccc(C#N)cc1.F → CO/C(O)=C/C(F)c1ccc(C#N)cc1

| R | barrier (kJ/mol) | reaction energy (kJ/mol) |
|---|---|---|
| methylthio | 105 ± 3 | 61 ± 3 |
| 2-hydroxyethyl | 110 ± 3 | 44 ± 3 |
| tert-butyl | 112 ± 3 | 49 ± 3 |
| trimethylsilyl | 114 ± 3 | 66 ± 3 |
| chloro | 120 ± 2 | 42 ± 2 |
| H | 123 ± 2 | 51 ± 2 |
| 4-cyanophenyl | 129 ± 4 | 61 ± 4 |